Computed barriers and reaction energies (electronic energies, gas phase; products apart; closed-shell steps only; ±3 kJ/mol)

COc1ccnc([CH2:2][C:3](=O)[OH:4])[n:1]1>>COC1=CC=NC(=[CH2:2])[NH:1]1.O=[C:3]=[O:4]
broken C2–C3, O4–H5; formed N1–H5
ΔE = 98 kJ/mol, Ea = 150 kJ/mol

COc1ccnc([CH2:1][C:2](=O)[OH:3])n1>>COc1ccnc([CH3:1])n1.O=[C:2]=[O:3]
broken C1–C2, O3–H4; formed C1–H4
ΔE = -23 kJ/mol, Ea = 314 kJ/mol


C[Si](C)([c:2]1cc[n:1]cn1)[CH3:3]>>C[Si]1(C)[C:2]2(C=C[NH:1]C=N2)[CH2:3]1
broken C3–H4; formed N1–H4, C2–C3
ΔE = 184 kJ/mol, Ea = 378 kJ/mol

C[Si](C)(C)c1ccn[cH:1][n:2]1>>C[Si](C)(C)c1ccn[c-:1][nH+:2]1
broken C1–H3; formed N2–H3
ΔE = 200 kJ/mol, Ea = 383 kJ/mol

C[Si:2](C)([c:1]1ccncn1)[CH3:3]>>C[Si:2](C)=[CH2:3].c1c[cH:1]ncn1
broken C1–Si2, C3–H4; formed C1–H4
ΔE = 223 kJ/mol, Ea = 387 kJ/mol

C[Si](C)(C)c1ncn[cH:2][cH:1]1>>C[Si](C)(C)C1=NC=N[C:2][CH2:1]1
broken C2–H3; formed C1–H3
ΔE = 296 kJ/mol, Ea = 411 kJ/mol